Easiest reactions found, calculated (gas phase, electronic energies; relative to separate molecules; closed-shell steps only; ±4 kJ/mol)

Reactant: CC(=O)OBr.C[N+]1(CF)[BH2-]C1
Product: CC1(OBr)C[N+](C)(CF)[BH2-]O1
Barrier: 218 kJ/mol
Reaction energy: -147 kJ/mol


Reactant: CN(C=O)C=O.CO/C(N)=C/N
Product: COC(=N)[C@H](N)[C@@H](O)N(C)C=O
Barrier: 114 kJ/mol
Reaction energy: -64 kJ/mol

Reactant: CN(C=O)C=O.CO/C(N)=C/N
Product: CO[C@](N)(C=N)[C@@H](O)N(C)C=O
Barrier: 161 kJ/mol
Reaction energy: -21 kJ/mol


Reactant: C/C=C(\Cl)CO.CC#Cn1oncoo1
Product: C/C=C(\Cl)CO/C(C)=C/n1oncoo1
Barrier: 153 kJ/mol
Reaction energy: -181 kJ/mol

Reactant: C/C=C(\Cl)CO.CC#Cn1oncoo1
Product: C=C[C@](Cl)(CO)[C@H]1NON(C#CC)OO1
Barrier: 196 kJ/mol
Reaction energy: -65 kJ/mol


Reactant: C[C@H]1C[C@](C)(O)C1=S
Product: CC(=O)[C@]1(S)C[C@@H]1C
Barrier: 105 kJ/mol
Reaction energy: -26 kJ/mol

Reactant: C[C@H]1C[C@](C)(O)C1=S
Product: CC(=O)C(=S)C(C)C
Barrier: 322 kJ/mol
Reaction energy: -57 kJ/mol


Reactant: C/C(C#CC(C)O)=C\Cl
Product: CC(=O)/C=C/C(C)=C/Cl
Barrier: 280 kJ/mol
Reaction energy: -131 kJ/mol


Reactant: C/C(=C/Br)NO.N/C(S)=C1/CO1
Product: C[C@H](NO)[C@@H](Br)[C@]1(C(N)=S)CO1
Barrier: 94 kJ/mol
Reaction energy: -204 kJ/mol

Reactant: C/C(=C/Br)NO.N/C(S)=C1/CO1
Product: C[C@](CBr)(NO)[C@@]1(C(=N)S)CO1
Barrier: 122 kJ/mol
Reaction energy: -162 kJ/mol

Reactant: C/C(=C/Br)NO.N/C(S)=C1/CO1
Product: C[C@](CBr)(NO)[C@]1(C(=N)S)CO1
Barrier: 124 kJ/mol
Reaction energy: -165 kJ/mol